Calculated reaction energies (gas phase, no zero-point energy; products apart, ions in contact; closed-shell steps only)

product, reaction energy (kcal/mol)

C[C@@H](CO)C(=S)CS[C@H](C)F
C=CSCC(=S)C(C)CO.F	16.4 ± 0.8  (loss of hydrogen fluoride)
C/C(CO)=C(/S)CSC(C)F	4.8 ± 0.8  ([1,3] hydrogen shift)
C[C@H]1COS[C@H]1CS[C@H](C)F	5.5 ± 0.8
BNO[C@](Br)(CCl)C[C@@H](C)O
BNO/C(=C\Cl)CC(C)O.Br	23.4 ± 0.8  (loss of hydrogen bromide)
BNOC(Br)(CCl)CC=C.O	17.0 ± 0.8  (loss of water)
BNOC(C)(Br)CCl.CC=O	14.6 ± 0.8  (loss of acetaldehyde)
CCN/N=C/C(C)=C(/C)O
CCNN/C=C(/C)C(C)=O	-4.0 ± 0.7  ([1,5] hydrogen shift)
CC[NH2+]/N=[C-]/C(C)=C(/C)O	58.5 ± 0.7  ([1,3] hydrogen shift)
C=C(O)/C(C)=C\NNCC	13.8 ± 0.7  ([1,5] hydrogen shift)
CC1=CNNCCC1(C)O	3.4 ± 0.7
CN1N[C@](O)(N=O)N(C)[C@H]1Br
CN1[C@@H](Br)[N+](C)=N[C@]1(O)N[O-]	13.3 ± 2.2  ([1,3] hydrogen shift)
CNC(Br)N(C)NC(=O)N=O	3.8 ± 2.1
Cn1c[n+](C)c(N=O)n1.O.[Br-]	-10.2 ± 0.9
CN(N)C(Br)N(C)C(=O)N=O	5.9 ± 2.1